Calculated start, saddle point and product (gas phase, no zero-point energy; from a machine-learned potential, ±1.4 kcal/mol)

C=C1OCCC1C(C)(C)N → CC1(C)N[C@@]2(C)OCC[C@@H]12

Start (Å)
C -1.479 -2.201 -0.670
C -0.394 -1.608 -0.170
O 0.843 -2.162 -0.348
C 1.825 -1.453 0.414
C 1.048 -0.529 1.347
C -0.298 -0.334 0.632
C -0.413 0.956 -0.234
C 0.688 1.029 -1.287
C -0.348 2.178 0.675
N -1.689 1.027 -0.945
H -1.399 -3.123 -1.224
H -2.454 -1.776 -0.496
H 2.468 -0.905 -0.273
H 2.426 -2.188 0.946
H 1.579 0.402 1.528
H 0.887 -1.018 2.306
H -1.116 -0.295 1.352
H 0.668 0.151 -1.933
H 1.672 1.101 -0.828
H 0.530 1.912 -1.904
H 0.607 2.250 1.190
H -1.137 2.139 1.428
H -0.489 3.076 0.078
H -1.799 0.209 -1.531
H -2.457 1.015 -0.282

Saddle point (Å), 66.6 kcal/mol above the start
C -1.789 -1.941 -0.513
C -0.451 -1.501 -0.168
O 0.605 -2.225 -0.471
C 1.797 -1.586 0.071
C 1.269 -0.639 1.142
C -0.149 -0.323 0.645
C -0.378 1.013 -0.229
C 0.945 1.375 -0.933
C -0.751 2.158 0.722
N -1.380 0.701 -1.185
H -1.794 -2.755 -1.232
H -2.343 -2.215 0.388
H 2.292 -1.073 -0.748
H 2.430 -2.386 0.442
H 1.898 0.237 1.259
H 1.219 -1.155 2.100
H -0.861 -0.236 1.464
H 1.243 0.582 -1.616
H 1.762 1.614 -0.246
H 0.757 2.261 -1.539
H 0.008 2.334 1.489
H -1.700 1.936 1.211
H -0.868 3.076 0.147
H -2.238 -0.991 -0.898
H -1.758 1.587 -1.528

Product (Å), 0.6 kcal/mol from the start
C -2.097 -1.543 -0.154
C -0.714 -0.978 -0.327
O 0.146 -2.032 -0.707
C 1.469 -1.692 -0.314
C 1.312 -0.915 0.993
C -0.020 -0.196 0.819
C -0.060 1.048 -0.110
C 1.249 1.721 -0.466
C -1.066 2.083 0.363
N -0.659 0.218 -1.201
H -2.443 -1.955 -1.100
H -2.088 -2.332 0.596
H 1.950 -1.083 -1.085
H 2.029 -2.617 -0.209
H 2.147 -0.243 1.185
H 1.240 -1.614 1.826
H -0.574 -0.087 1.749
H 2.008 1.013 -0.794
H 1.644 2.275 0.387
H 1.080 2.434 -1.275
H -0.717 2.576 1.272
H -2.026 1.613 0.569
H -1.220 2.839 -0.408
H -2.784 -0.757 0.152
H -0.037 0.073 -1.988

Bond lengths, start to saddle to product (Å; atoms in order): N10–H24 1.01, 1.92, 2.70; C1–H24 2.58, 1.12, 1.09; C2–N10 3.04, 2.60, 1.48